Calculated reactions, lowest barriers found (electronic energies, gas phase; reactants and products apart; closed-shell steps only)

# C[C@@H](Cl)[C@@H](F)P
- CC(Cl)C=P.F: barrier 54.8 ± 0.4 kcal/mol, energy change +9.6 ± 0.4 kcal/mol  (loss of hydrogen fluoride)
- C=CC(F)P.Cl: barrier 57.2 ± 0.4 kcal/mol, energy change +20.1 ± 0.4 kcal/mol  (loss of hydrogen chloride)
- CC(Cl)C=[PH2]F: barrier 57.8 ± 0.5 kcal/mol, energy change -0.1 ± 0.4 kcal/mol  ([1,2] shift of a group)
- C[C@H](P)[C@H](F)Cl: barrier 59.5 ± 0.4 kcal/mol, energy change -1.9 ± 0.4 kcal/mol
- C/C=C(\F)P.Cl: barrier 59.7 ± 0.4 kcal/mol, energy change +14.8 ± 0.4 kcal/mol  (loss of hydrogen chloride)
- C/C(Cl)=C/P.F: barrier 61.7 ± 0.4 kcal/mol, energy change +8.1 ± 0.4 kcal/mol  (loss of hydrogen fluoride)


# C1=CSCPC1.N=c1cnsnc1
- NC1(C2C=CPCS2)C=NSN=C1: barrier 23.9 ± 1.0 kcal/mol, energy change -11.1 ± 0.9 kcal/mol  (addition)
- NC1(P2CC=CSC2)C=NSN=C1: barrier 27.1 ± 2.2 kcal/mol, energy change -16.1 ± 0.9 kcal/mol  (addition)


# BN(C)CCl.CP/C=C(\C)S
- CP[C@@H](BN(C)CCl)[C@@H](C)S: barrier 19.9 ± 0.8 kcal/mol, energy change -29.2 ± 0.8 kcal/mol  (addition)
- BN(CCl)C[C@@H](PC)[C@H](C)S: barrier 89.0 ± 0.8 kcal/mol, energy change -16.7 ± 0.8 kcal/mol  (addition)


# CC(=O)C(C)N(C)C
- C/C=C(/C)O.C=NC: barrier 56.9 ± 0.6 kcal/mol, energy change +23.9 ± 0.6 kcal/mol
- C/C=C(\C)O.C=NC: barrier 63.3 ± 0.6 kcal/mol, energy change +24.9 ± 0.6 kcal/mol
- C=C(O)C(C)N(C)C: barrier 69.3 ± 0.6 kcal/mol, energy change +8.2 ± 0.6 kcal/mol  ([1,3] hydrogen shift)
- CC(CC=O)N(C)C: barrier 78.5 ± 0.6 kcal/mol, energy change +7.0 ± 0.6 kcal/mol
- C=CN(C)C.CC=O: barrier 86.0 ± 0.6 kcal/mol, energy change +24.6 ± 0.6 kcal/mol  (loss of acetaldehyde)


# C=NC1C=C=CO/C1=N\C
- C#C/C=C\N=C.CN=C=O: barrier 33.9 ± 0.7 kcal/mol, energy change -20.9 ± 0.7 kcal/mol  (retro-[4+2] cycloaddition)
- C#N.CNC1=CC=C=CO1: barrier 46.0 ± 0.7 kcal/mol, energy change -3.1 ± 0.7 kcal/mol  (loss of hydrogen cyanide)
- CN1CN=C2C=C=COC21: barrier 50.2 ± 0.7 kcal/mol, energy change -6.7 ± 0.7 kcal/mol
- C=N[C@@H]1[C@@H]2C=CO[C@]12N=C: barrier 75.7 ± 0.7 kcal/mol, energy change -26.8 ± 0.7 kcal/mol


# CON(S)C(C)=C=N
- C/C(C=N)=N/S.C=O: barrier 23.1 ± 0.6 kcal/mol, energy change -39.0 ± 0.6 kcal/mol  (loss of formaldehyde)
- C/C(C=N)=N\S.C=O: barrier 26.0 ± 0.6 kcal/mol, energy change -43.0 ± 0.6 kcal/mol  (loss of formaldehyde)
- COC(=N)/C(C)=N/S: barrier 31.3 ± 0.6 kcal/mol, energy change -66.3 ± 0.6 kcal/mol  ([1,3] shift of a group)
- CC(=C=N)N=S.CO: barrier 32.8 ± 0.6 kcal/mol, energy change -15.1 ± 2.1 kcal/mol  (loss of methanol)
- C/C(C#N)=N\S.CO: barrier 36.5 ± 0.6 kcal/mol, energy change -49.0 ± 0.6 kcal/mol  (loss of methanol)


# CC1=C(C)[SiH2]C[SiH2]1
- C=[SiH]/C(C)=C(/C)[SiH3]: barrier 80.0 ± 0.5 kcal/mol, energy change +51.3 ± 0.5 kcal/mol
- C/C=C(\C)[SiH2]C=[SiH2]: barrier 80.7 ± 0.5 kcal/mol, energy change +43.1 ± 0.5 kcal/mol
- C=C1[SiH2]C[SiH]=C1C.[H][H]: barrier 81.1 ± 0.5 kcal/mol, energy change +53.6 ± 0.5 kcal/mol  (loss of hydrogen)
- CC1=[SiH]C[SiH2]C1C: barrier 95.4 ± 2.1 kcal/mol, energy change +25.1 ± 0.5 kcal/mol  ([1,3] hydrogen shift)
- C=C([SiH2]C)C(C)=[SiH2]: barrier 126.8 ± 0.6 kcal/mol, energy change +45.8 ± 0.5 kcal/mol


# C=C(O)C1=C[C@@H](C)[C@H](F)C1
- C[C@H]1[C@H](F)CC2=C(O)C[C@H]21: barrier 50.7 ± 0.7 kcal/mol, energy change +22.0 ± 0.7 kcal/mol  (ring closure (ring of 4))
- CC(=O)C1=C[C@@H](C)[C@H](F)C1: barrier 58.0 ± 0.7 kcal/mol, energy change -9.9 ± 0.7 kcal/mol  ([1,3] hydrogen shift)
- C/C(O)=C1/C[C@@H](F)[C@@H]2C[C@H]12: barrier 79.1 ± 0.7 kcal/mol, energy change +8.9 ± 0.7 kcal/mol


# CC/C(=C/C(C)=S)OC
- CCC(=O)/C=C(/C)SC: barrier 48.6 ± 0.6 kcal/mol, energy change -15.7 ± 0.6 kcal/mol  ([1,5] shift of a group)


# C=C[C@@H](C#N)[C@H](Cl)CC
- C/C=C/C#N.C/C=C/Cl: barrier 58.6 ± 0.6 kcal/mol, energy change +21.2 ± 0.6 kcal/mol
- C=C/C(C#N)=C\CC.Cl: barrier 59.8 ± 0.6 kcal/mol, energy change +13.2 ± 0.6 kcal/mol  (loss of hydrogen chloride)
- C=CC(C#N)/C=C/C.Cl: barrier 60.7 ± 0.6 kcal/mol, energy change +19.0 ± 0.6 kcal/mol  (loss of hydrogen chloride)
- C=CC(C#N)/C=C\C.Cl: barrier 63.1 ± 0.6 kcal/mol, energy change +20.2 ± 0.6 kcal/mol  (loss of hydrogen chloride)
- C/C=C/Cl.C=CC=C=N: barrier 70.1 ± 0.6 kcal/mol, energy change +47.3 ± 0.6 kcal/mol
- C=C[C@H]1C(=N)CC[C@H]1Cl: barrier 97.9 ± 0.7 kcal/mol, energy change +1.8 ± 0.6 kcal/mol
- N#C[C@@H]1CCCC[C@H]1Cl: barrier 105.6 ± 0.6 kcal/mol, energy change -22.6 ± 0.6 kcal/mol


# C=CC1(N)C=CC=CC1=S
- C=C[C@@]12S[C@@H]1C=CC=C2N: barrier 27.2 ± 0.7 kcal/mol, energy change -6.0 ± 0.7 kcal/mol
- N[C@@]12C(=S)[C@H]3C=C[C@@H]1[C@@H]2C3: barrier 35.6 ± 0.7 kcal/mol, energy change -9.5 ± 0.7 kcal/mol
- C=C1[C@@H]2C=CC[C@@]1(N)C2=S: barrier 84.1 ± 0.7 kcal/mol, energy change +13.1 ± 0.7 kcal/mol


# C=C=C=C1[C@@H](C)CN[C@@H]1F
- C=C=C=C1C=NCC1C.F: barrier 36.3 ± 0.7 kcal/mol, energy change +7.0 ± 0.7 kcal/mol  (loss of hydrogen fluoride)
- CC#C[C@]12C[C@H]1CN[C@@H]2F: barrier 76.0 ± 0.7 kcal/mol, energy change -5.1 ± 0.7 kcal/mol
- C=CC#CC(C)C/N=C\F: barrier 87.5 ± 0.7 kcal/mol, energy change +3.6 ± 0.7 kcal/mol
- F[C@H]1NC[C@@H]2CCC=C=C21: barrier 122.1 ± 0.8 kcal/mol, energy change +1.7 ± 0.7 kcal/mol